Ring closure (ring of 4), calculated reaction energy (electronic energies, gas phase; machine-learned potential, ±0.5 kcal/mol)

reaction energy in kcal/mol
CC=C=C(N)N=N>>C/C=C1\NN=C1N  -12
BCC(=C)C(C)=S>>BCC1=C(C)SC1  1
C=C(C)C(=C=CF)OCO>>CC1=C(OCO)/C(=C\F)C1  -6
C=CC(F)=C=C=NC#CO>>OC#CN=C=C1CC=C1F  3
C=C1CCOC(=C)C1=C>>C=C1OCCC2=C1CC2  6
C=CC(CN)=C(C)C>>CC1(C)CC=C1CN  6